Loss of formaldehyde, calculated (gas phase, electronic energies; products apart; closed-shell steps only; from a machine-learned potential)

reaction energy, barrier in eV
C=C(F)C(=S)C(CO)NSC | C=C(F)/C(S)=C/NSC.C=O | +0.67 ± 0.03 | 1.25 ± 0.03
CC=C=CC(CO)C(C)C | C/C=C/C=C/C(C)C.C=O | +0.15 ± 0.02 | 1.85 ± 0.02
C[C@@H]1N[C@H](N)N(CO)O1 | C=O.C[C@@H]1N[C@H](N)NO1 | +0.76 ± 0.03 | 1.88 ± 0.03
C=C(C)B(C=S)COCO | C=C(C)B(C=S)CO.C=O | +0.76 ± 0.03 | 2.06 ± 0.03
C1OC[C@@H]2O[C@@H]2O1 | C=O.O=CCC=O | +0.06 ± 0.01 | 2.60 ± 0.01
C=CN(C#CCO)C(=O)CC | C#CN(C=C)C(=O)CC.C=O | +0.88 ± 0.03 | 3.20 ± 0.04